Calculated reactions (electronic energies, gas phase; relative to separate molecules; closed-shell steps only)

Start: C/N=C/C#COC(=O)NC
→ C/N=C/C#CO.CN=C=O: barrier 43.8 ± 0.7 kcal/mol
→ CNC(=O)N(C)C=C=C=O: barrier 49.3 ± 0.7 kcal/mol

* * *

Start: C=C=CC([SiH3])(CC)C(C)C
→ C=C[C@@H]1[SiH2][C@]1(CC)C(C)C: barrier 49.0 ± 2.1 kcal/mol
→ C=C/C=C(\[SiH3])CC.C=CC: barrier 52.9 ± 0.7 kcal/mol

* * *

Start: C[C@@H]1CC[C@H](OP)C1
→ CC1CC=CC1.OP: barrier 65.8 ± 0.6 kcal/mol

* * *

Start: C=CN1CC(=O)C=CC1=C
→ [O-]C1=CC=C2CCC=[N+]2C1: barrier 40.0 ± 0.7 kcal/mol
→ C=[C-][N+]1=C(C)C=CC(=O)C1: barrier 52.8 ± 0.7 kcal/mol
→ C=C1/C=C\C(=C)OC/C=N\1: barrier 62.2 ± 0.8 kcal/mol
→ C=C=[N+]1CC([O-])=CCC1=C: barrier 85.7 ± 2.1 kcal/mol

* * *

Start: C#C/C=C(\C)O.CN1C(=O)C1=S
→ C#C[C@@H](C(C)=O)[C@@]1(O)C(=S)N1C: barrier 15.4 ± 0.8 kcal/mol
→ CC(=[OH+])C=C=CC1([S-])C(=O)N1C: barrier 18.3 ± 0.8 kcal/mol
→ C=C=CC(C)=O.C=NC(S)=C=O: barrier 47.0 ± 1.0 kcal/mol
→ C=C=CC(C)(O)CN1C(=O)C1=S: barrier 49.0 ± 2.2 kcal/mol

* * *

Start: C#CSC(N)(S)C(=C)C
→ C/C(CC=C=S)=C(\N)S: barrier 16.5 ± 0.6 kcal/mol
→ C=C(C)C(=N)S.C=C=S: barrier 21.8 ± 0.7 kcal/mol
→ C=C(C)C(N)=S.C=C=S: barrier 26.4 ± 0.6 kcal/mol
→ C#CS.C=C(C)C(N)=S: barrier 30.8 ± 0.7 kcal/mol
→ C#CSC([NH3+])([S-])C(=C)C: barrier 37.5 ± 0.6 kcal/mol
→ C#CSC(=N)C(=C)C.S: barrier 41.9 ± 0.6 kcal/mol
→ C#CSC1(N)SC1(C)C: barrier 49.7 ± 0.6 kcal/mol